[1,3] shift of a group, calculated (gas phase, no zero-point energy; closed-shell steps only)

(reaction energy, barrier; eV)
C=CC(C)B(O)CC | C/C=C/CB(O)CC | -0.15 ± 0.02 | 1.18 ± 0.03
CC(C)(C)/C=C\CB(O)O | C=CC(B(O)O)C(C)(C)C | 0.05 ± 0.03 | 1.93 ± 0.03
N#CCCC(=O)C1CCC1 | N#CCCC1=CCCCO1 | -0.30 ± 0.03 | 2.59 ± 0.09
C=CC(=O)CB(O)O | C=CC(=C)OB(O)O | -0.58 ± 0.02 | 1.26 ± 0.03
O=C(CC(F)(F)F)C(F)(F)F | C=C(OC(F)(F)F)C(F)(F)F | 0.44 ± 0.03 | 4.34 ± 0.09
N#CC1=NC(F)(Cl)C1 | N#CC1(F)CC(Cl)=N1 | 0.01 ± 0.02 | 2.84 ± 0.02
COC/C=C/N[N+](=O)[O-] | COC/C=C/O[N+](=N)[O-] | 0.67 ± 0.03 | 2.84 ± 0.03
CO/C=C\CCF | CC(C=O)CCF | -0.86 ± 0.02 | 3.23 ± 0.03
N#CC(=O)CB(O)O | C=C(C#N)OB(O)O | -0.75 ± 0.02 | 1.44 ± 0.03
C#CCC/C(C)=C1\CO1 | C#CCCC1(C)CC1=O | -0.45 ± 0.02 | 1.36 ± 0.09
CC1(O)C=CCCO1 | CC1=CC(O)CCO1 | 0.06 ± 0.01 | 2.90 ± 0.01
C=C(N)C1(P)CO1 | NC1=C(P)COC1 | -0.95 ± 0.02 | 2.42 ± 0.09
CC=C(OC)OC | COC(=O)C(C)C | -1.72 ± 0.01 | 2.23 ± 0.09
O=C(O)C[SiH3] | C=C(O)O[SiH3] | 0.23 ± 0.02 | 1.52 ± 0.02
CC[Si](C)(C)C#CN(C)O | CC[Si](C)(C)C(O)=C=NC | -1.53 ± 0.03 | 2.02 ± 0.09